Computed barriers for different R in [R]C1=CC(CC)C1 (ring opening) (electronic energies, gas phase; lowest routes found; ±0.6 kcal/mol)

R = dimethylamino: CCC1C=C(N(C)C)C1 → C=C(/C=C/CC)N(C)C

R,barrier / kcal/mol,reaction energy / kcal/mol
H,34,-12
carbamoyl,33,-8
trimethylsilyl,35,-9
methylsulfonyl,33,-11
cyclobutyl,35,-10
dimethylamino,37,-5
methyl,35,-10